Lowest calculated barriers found (gas phase, electronic energies; products apart)

**CC(=O)OC(C)CN(C)C**

| product | barrier (kJ/mol) | reaction energy (kJ/mol) |
|---|---|---|
| C/C=C/N(C)C.CC(=O)O | 226 ± 3 | 53 ± 3 |
| C=CCN(C)C.CC(=O)O | 226 ± 3 | 78 ± 3 |
| CC(=O)[N+](C)(C)CC(C)[O-] | 244 ± 3 | 236 ± 3 |
| C=C(O)OC(C)CN(C)C | 318 ± 3 | 123 ± 3 |

**CC(=O)OC(C)C[Si](C)(C)C**

| product | barrier (kJ/mol) | reaction energy (kJ/mol) |
|---|---|---|
| C/C=C\[Si](C)(C)C.CC(=O)O | 199 ± 3 | 75 ± 3 |
| C=CC[Si](C)(C)C.CC(=O)O | 209 ± 3 | 73 ± 3 |
| CC1C[Si](C)(C)OC(C)(C)O1 | 262 ± 3 | -69 ± 3 |
| C=C=O.CC(O)C[Si](C)(C)C | 324 ± 3 | 170 ± 3 |

**CC(CO)OC(=O)Cc1ccccc1**

| product | barrier (kJ/mol) | reaction energy (kJ/mol) |
|---|---|---|
| C=CCO.O=C(O)Cc1ccccc1 | 215 ± 2 | 83 ± 2 |
| C/C=C\O.O=C(O)Cc1ccccc1 | 222 ± 2 | 59 ± 2 |
| CC(CO)O/C(O)=C/c1ccccc1 | 322 ± 2 | 88 ± 2 |
| C[C@H](CO)OC1=C[C@@H]2C=CC=C[C@H]2O1 | 427 ± 9 | 247 ± 2 |

**COCC(=O)OC(C)CC(F)(F)F**

| product | barrier (kJ/mol) | reaction energy (kJ/mol) |
|---|---|---|
| C/C=C\C(F)(F)F.COCC(=O)O | 218 ± 4 | 83 ± 4 |
| C=CCC(F)(F)F.COCC(=O)O | 232 ± 4 | 75 ± 4 |
| C=C(O)OC(C)CC(F)(F)F.C=O | 304 ± 4 | 133 ± 4 |
| COCC(=O)OC(C)C=C(F)F.F | 316 ± 4 | 140 ± 4 |
| COCC(=O)OC(C)C(F)(F)CF | 478 ± 4 | 71 ± 4 |

**CC(=O)OC(C)COC(F)(F)F**

| product | barrier (kJ/mol) | reaction energy (kJ/mol) |
|---|---|---|
| C=CCOC(F)(F)F.CC(=O)O | 226 ± 4 | 78 ± 4 |
| C/C=C/OC(F)(F)F.CC(=O)O | 227 ± 4 | 70 ± 4 |
| C=C(C)OC(C)=O.OC(F)(F)F | 288 ± 4 | 64 ± 4 |
| C=C(O)OC(C)COC(F)(F)F | 315 ± 4 | 120 ± 4 |
| C=C=O.CC(O)COC(F)(F)F | 319 ± 4 | 161 ± 4 |
| CCC(OC(C)=O)OC(F)(F)F | 331 ± 4 | -12 ± 4 |

**CC(CS)OC(=O)CN**

| product | barrier (kJ/mol) | reaction energy (kJ/mol) |
|---|---|---|
| C[C@H]1CS[C@@](O)(CN)O1 | 166 ± 3 | 17 ± 3 |
| CC(O)CSC(=O)CN | 205 ± 3 | 20 ± 3 |
| C/C=C\S.NCC(=O)O | 209 ± 3 | 67 ± 3 |
| C=CCS.NCC(=O)O | 221 ± 3 | 77 ± 3 |
| C/C=C/S.NCC(=O)O | 272 ± 3 | 68 ± 3 |
| C=C(C)OC(=O)CN.S | 342 ± 9 | 96 ± 3 |
| C=S.CCOC(=O)CN | 351 ± 3 | 121 ± 3 |